Calculated reactions and barriers (electronic energies, gas phase; products apart; closed-shell steps only; from a machine-learned potential)

C[C@@H](Cl)C[C@@]1(Br)[CH2:1][N:2]1[OH:3]>>C[C@@H](Cl)C[C@@](Br)([CH3:1])[N:2]=[O:3]
broken C1–N2, O3–H4; formed C1–H4
barrier 55.6 ± 2.2 kcal/mol, reaction energy -9.0 ± 0.6 kcal/mol

C[C@@H:1]([Cl:2])[CH2:3][C@@]1(Br)CN1O>>C/[CH:1]=[CH:3]/C1(Br)CN1O.[ClH:2]
broken C1–Cl2, C3–H4; formed Cl2–H4
barrier 56.8 ± 0.6 kcal/mol, reaction energy 20.8 ± 0.6 kcal/mol

C[C@@H](Cl)C[C@@]1(Br)[CH2:1][N:2]1[OH:3]>>C[C@@H](Cl)C[C@@]1(Br)[CH:1]=[N:2]1.[OH2:3]
broken C1–H4, N2–O3; formed O3–H4
barrier 65.2 ± 0.7 kcal/mol, reaction energy -14.0 ± 0.6 kcal/mol

C[C@@H](Cl)[CH2:1][C@@:2]1(Br)C[N:3]1O>>CC(Cl)/[CH:1]=[C:2](/Br)C[NH:3]O
broken C1–H4, C2–N3; formed N3–H4
barrier 68.6 ± 0.6 kcal/mol, reaction energy -8.5 ± 0.6 kcal/mol